Lowest calculated barriers found (gas phase, electronic energies; products apart; from a machine-learned potential, ±0.03 eV)

reaction, barrier, reaction energy (eV)
O=C(NCl)NC(F)F>>O/C(=N/Cl)NC(F)F  1.82  +0.34
O=C(NCl)NC(F)F>>NCl.O=C=NC(F)F  2.16  +0.96
O=C(NCl)NC(F)F>>NC(F)F.O=C=NCl  2.16  +1.13
O=C(NCl)NC(F)F>>O/C(=N/C(F)F)NCl  2.16  +0.69
O=C(NCl)NC(F)F>>F.O=C(/N=C/F)NCl  2.58  +0.91
COc1ccc(NC(=O)NC2CO2)cc1>>COc1ccc(N=C=O)cc1.NC1CO1  2.00  +0.80
O=C(O)CNC(=O)NCCO>>O=C(O)C[NH2+]/C([O-])=N/CCO  2.13  +1.42
O=C(O)CNC(=O)NCCO>>O=C(O)C/N=C(/O)NCCO  2.24  +0.92
O=C(O)CNC(=O)NCCO>>NCC(=O)O.O=C1NCCO1  2.37  +0.52
O=C(O)CNC(=O)NCCO>>O.O=C=CNC(=O)NCCO  3.51  +1.95
O=C(O)CNC(=O)NCCO>>C=CO.NC(=O)NCC(=O)O  3.61  +0.72